Computed reactions, easiest found (electronic energies, gas phase; reactants and products apart; ±0.8 kcal/mol)

CC(S)(Cl)CN.COC(=O)CP
* CC(S)(Cl)CNC(=O)CP.CO, barrier 41.6 kcal/mol; ΔE = 0.3 kcal/mol
* CO[C@@](O)(CP)S[C@@](C)(Cl)CN, barrier 41.8 kcal/mol; ΔE = 14.5 kcal/mol